Calculated barriers (gas phase, no zero-point energy; closed-shell steps only; from a machine-learned potential)

reaction, barrier (kJ/mol)
CC(=O)C(=O)[C@H]1C[C@H]1C -> C=CC/C=C(\O)C(C)=O | 140 ± 2
CC(=O)C(=O)[C@H]1C[C@H]1C -> C=CCCC(=O)C(C)=O | 282 ± 2
CC(=O)C(=O)[C@H]1C[C@H]1C -> C=C(O)C(=O)[C@H]1C[C@H]1C | 298 ± 2
COC(C)(C)C(C)F -> C=CC(C)(C)OC.F | 258 ± 2
COC(C)(C)C(C)F -> C=C(C)C(C)F.CO | 283 ± 2
COC(C)(C)C(C)F -> CC(C)=C(C)F.CO | 307 ± 2
COC(C)(C)C(C)F -> C=O.CC(C)C(C)F | 372 ± 9
COC(C)(C)C(C)F -> CC[C@H](OC)[C@H](C)F | 543 ± 3